Calculated reaction energies (electronic energies, gas phase; products apart; from a machine-learned potential, ±3 kJ/mol)

CN(CP(CC=N)[NH2:2])[SiH3:1]>>CN1CP(CC=N)[NH:2][SiH2:1]1.[H:3][H:4]
broken Si1-H3, N2-H4; formed Si1-N2, H3-H4
ΔE -27 kJ/mol

CN(C[P:2](CC=N)[NH2:3])[SiH3:1]>>CN(C[PH:2]CC=N)[SiH2:1][NH2:3]
broken Si1-H4, P2-N3; formed Si1-N3, P2-H4
ΔE -70 kJ/mol

CN(C[P:2](N)[CH2:3]C=N)[SiH3:1]>>CN(C[PH:2]N)[SiH2:1][CH2:3]C=N
broken Si1-H4, P2-C3; formed Si1-C3, P2-H4
ΔE -15 kJ/mol

CN([SiH3])CP(N)[CH2:1][CH:2]=[NH:3]>>CN([SiH3])CP(N)[CH3:1].[CH:2]#[N:3]
broken C1-C2, N3-H4; formed C1-H4
ΔE 35 kJ/mol